Calculated reactions, lowest barriers found (gas phase, electronic energies; products apart; closed-shell steps only)

reaction, barrier, reaction energy (kJ/mol)
C=CC(C)(C=C)NN -> C=C/C(C)=C\C.N=N | 173 ± 3 | +42 ± 2
C=CC(C)(C=C)NN -> C=C.C=C/C(C)=N/N | 327 ± 9 | +26 ± 2
C=CC(C)(C=C)NN -> C[C@H]1C=C[C@@]1(C)NN | 431 ± 2 | +17 ± 2
C=CC(C)(C=C)NN -> CC1(NN)C=CCC1 | 432 ± 3 | -85 ± 2
C=C1CC(OC)=CON1 -> COC1(C=O)CC(=N)C1 | 76 ± 3 | -137 ± 3
C=C1CC(OC)=CON1 -> COC1=CON=C(C)C1 | 229 ± 3 | -67 ± 3
C=C/C(=C\OCO)C(C)C -> C=CC(C=O)C(C)C.C=O | 159 ± 2 | +39 ± 2
C=C/C(=C\OCO)C(C)C -> CC(C)/C(C=O)=C/CCO | 207 ± 2 | -55 ± 2
C=C/C(=C\OCO)C(C)C -> C=C/C(=C\O)C(C)C.C=O | 212 ± 2 | +56 ± 2